Isomers, calculated energies in kJ/mol (gas phase, electronic energies; best shapes found; from a machine-learned potential)

| isomer | energy |
|---|---|
| C=CN(C)[C@@H]1SCSC[C@@H]1C | 0 |
| C=CN(C)C1C(C)C[S+]1C[S-] | 183 ± 3 |
| C=C/[N+](C)=C/C(C)CSC[S-] | 185 ± 3 |
| C=CN(C)[C@H]([S-])[C@@H](C)C[S+]=C | 264 ± 9 |